Calculated reactions, lowest barriers found (electronic energies, gas phase; relative to the pair in contact; products in contact; machine-learned potential, ±3 kJ/mol)

reaction, barrier, reaction energy (kJ/mol)
C#CCCC(C)=O.[Cl-] -> C#CC/C=C(/C)O.[Cl-] | 150 | 18
C#CCCC(C)=O.[Cl-] -> C#CCC.C=C=O.[Cl-] | 292 | 103
C/C=C\OC(C)=O.C=[N+]([O-])[O-] -> C/C=C\[O-].C=[N+]([O-])OC(C)=O | 55 | 52
C/C=C\OC(C)=O.C=[N+]([O-])[O-] -> C=C([O-])O/C=C\C.C[N+](=O)[O-] | 75 | 18
C/C=C\OC(C)=O.C=[N+]([O-])[O-] -> C/C=C\OCN([O-])O.C=C=O | 242 | 188